Calculated start, saddle point and product (electronic energies, gas phase; from a machine-learned potential, ±0.02 eV)

C#Cc1cc([SiH3])[nH]n1 → C#CC1=CC([SiH3])N=N1 ([1,5] hydrogen shift)

14
reactant, positions in Å
C 0.66 -0.38 -0.02
C -0.02 0.78 -0.35
N -1.25 0.62 0.22
N -1.42 -0.53 0.88
C -0.24 -1.15 0.74
Si 0.49 2.29 -1.29
C -0.02 -2.44 1.31
C 0.22 -3.52 1.79
H 1.67 -0.65 -0.29
H -2.02 1.26 0.17
H -0.73 2.98 -1.74
H 1.31 1.89 -2.45
H 1.27 3.20 -0.44
H 0.41 -4.47 2.22

14
transition state, 2.36 eV above the reactant
C 0.48 -0.46 -0.18
C -0.15 0.77 -0.39
N -1.28 0.82 0.53
N -1.32 -0.33 1.19
C -0.26 -1.08 0.82
Si 0.46 2.34 -1.20
C -0.02 -2.36 1.41
C 0.20 -3.44 1.89
H 1.35 -0.85 -0.68
H -1.38 0.64 -0.74
H -0.70 3.14 -1.61
H 1.27 1.97 -2.36
H 1.28 3.09 -0.23
H 0.39 -4.39 2.33

14
product, 1.09 eV relative to the reactant
C 0.09 -0.65 -0.57
C -0.72 0.53 -0.88
N -1.55 0.73 0.28
N -1.24 -0.10 1.19
C -0.23 -0.98 0.70
Si 0.39 2.09 -0.89
C 0.28 -2.01 1.53
C 0.72 -2.88 2.25
H 0.82 -1.13 -1.21
H -1.30 0.54 -1.81
H -0.45 3.27 -1.15
H 1.37 1.93 -1.97
H 1.05 2.16 0.42
H 1.09 -3.65 2.87

Changing bonds at start, saddle and product (Å; atoms numbered as listed): N3–H10 1.00, 1.29, 2.12; C2–H10 2.13, 1.28, 1.09